Easiest computed reactions found for CC(=O)CC(C)=C=O, by partner (gas phase, no zero-point energy; relative to separate molecules; ±0.6 kcal/mol)

- methylamine → C[NH2+]/C([O-])=C(/C)CC(C)=O (barrier 3.6 kcal/mol, reaction energy -7.0 kcal/mol)
- hydrogen chloride → CC(=O)CC(C)C(=O)Cl (barrier 9.9 kcal/mol, reaction energy -30.1 kcal/mol)
- ammonia → CC(=O)C/C(C)=C(/N)O (barrier 23.1 kcal/mol, reaction energy -19.7 kcal/mol)
- hydrogen fluoride → CC(=O)CC(C)C(=O)F (barrier 26.1 kcal/mol, reaction energy -33.6 kcal/mol)
- methanethiol → CSC(=O)C(C)CC(C)=O (barrier 31.7 kcal/mol, reaction energy -37.0 kcal/mol)
- phenol → CC(=O)CC(C)C(=O)Oc1ccccc1 (barrier 32.7 kcal/mol, reaction energy -36.6 kcal/mol)